Easiest reactions found, calculated (gas phase, no zero-point energy; reactants and products apart; closed-shell steps only; machine-learned potential)

reactant: C=C(C)OC(P)COC
product: CC(C)=O.COCC=P
barrier: 37.6 ± 0.6 kcal/mol
reaction energy: 2.1 ± 0.6 kcal/mol

reactant: C=C(C)OC(P)COC
product: CC(C)=O.CO/C=C/P
barrier: 45.8 ± 0.6 kcal/mol
reaction energy: -3.3 ± 0.6 kcal/mol

reactant: C=C(C)OC(P)COC
product: C=C(C)O.COCC=P
barrier: 52.9 ± 0.6 kcal/mol
reaction energy: 13.1 ± 0.6 kcal/mol

reactant: C=C(C)OC(P)COC
product: C=C(C)OC(CP)OC
barrier: 79.6 ± 0.7 kcal/mol
reaction energy: -8.1 ± 0.6 kcal/mol

reactant: C=C(C)OC(P)COC
product: CC[C@]1(C)OC[C@H](P)O1
barrier: 85.5 ± 0.6 kcal/mol
reaction energy: -27.4 ± 0.6 kcal/mol


reactant: C=CCN1OC[SiH]1CO
product: C=CC/N=[SiH]\CO.C=O
barrier: 35.6 ± 2.1 kcal/mol
reaction energy: 1.6 ± 0.7 kcal/mol

reactant: C=CCN1OC[SiH]1CO
product: C=C/C=N/[SiH](CO)CO
barrier: 49.1 ± 2.1 kcal/mol
reaction energy: -50.8 ± 0.6 kcal/mol

reactant: C=CCN1OC[SiH]1CO
product: C1COC[SiH]2CON2C1
barrier: 62.4 ± 0.6 kcal/mol
reaction energy: -10.1 ± 0.6 kcal/mol

reactant: C=CCN1OC[SiH]1CO
product: C=CC.OC[Si]1=NOC1
barrier: 63.2 ± 0.7 kcal/mol
reaction energy: 43.1 ± 0.6 kcal/mol

reactant: C=CCN1OC[SiH]1CO
product: C=CCNO/C=[SiH]/CO
barrier: 73.5 ± 0.6 kcal/mol
reaction energy: 36.1 ± 0.6 kcal/mol


reactant: C[C@H]1C(=O)C[C@@H]1F
product: C=CF.CC=C=O
barrier: 52.5 ± 0.5 kcal/mol
reaction energy: 29.0 ± 0.5 kcal/mol

reactant: C[C@H]1C(=O)C[C@@H]1F
product: C/C=C/F.C=C=O
barrier: 53.6 ± 0.5 kcal/mol
reaction energy: 26.3 ± 0.5 kcal/mol

reactant: C[C@H]1C(=O)C[C@@H]1F
product: CC1=CCC1=O.F
barrier: 60.1 ± 0.5 kcal/mol
reaction energy: 12.5 ± 0.5 kcal/mol

reactant: C[C@H]1C(=O)C[C@@H]1F
product: CC1C=CC1=O.F
barrier: 60.7 ± 0.5 kcal/mol
reaction energy: 15.8 ± 0.5 kcal/mol

reactant: C[C@H]1C(=O)C[C@@H]1F
product: C/C=C\CC(=O)F
barrier: 72.8 ± 0.5 kcal/mol
reaction energy: -14.9 ± 0.5 kcal/mol

reactant: C[C@H]1C(=O)C[C@@H]1F
product: CC(=C=O)C(C)F
barrier: 74.3 ± 0.5 kcal/mol
reaction energy: 0.2 ± 0.5 kcal/mol

reactant: C[C@H]1C(=O)C[C@@H]1F
product: CC1=C(O)CC1F
barrier: 78.6 ± 0.5 kcal/mol
reaction energy: 10.6 ± 0.5 kcal/mol

reactant: C[C@H]1C(=O)C[C@@H]1F
product: C[C@H]1C(O)=C[C@@H]1F
barrier: 79.5 ± 0.5 kcal/mol
reaction energy: 12.3 ± 0.5 kcal/mol

reactant: C[C@H]1C(=O)C[C@@H]1F
product: C=CC(F)CC=O
barrier: 79.5 ± 0.5 kcal/mol
reaction energy: 5.4 ± 0.5 kcal/mol


reactant: C#C[C@H](NC)[C@@](C)([SiH3])Cl
product: C=C=CC(C)([SiH3])Cl.C=N
barrier: 48.4 ± 0.6 kcal/mol
reaction energy: 15.1 ± 0.7 kcal/mol

reactant: C#C[C@H](NC)[C@@](C)([SiH3])Cl
product: C#C.C/N=C/C(C)([SiH3])Cl
barrier: 73.4 ± 0.7 kcal/mol
reaction energy: 18.9 ± 0.6 kcal/mol

reactant: C#C[C@H](NC)[C@@](C)([SiH3])Cl
product: C#C/C=N/C.CC([SiH3])Cl
barrier: 105.3 ± 0.6 kcal/mol
reaction energy: 19.1 ± 0.6 kcal/mol


reactant: C1=NC2=C(CS2)O1.CC/C(F)=C\S
product: CC[C@]1(F)[C@H](S)[C@H]2N=C3SC[C@]31O2
barrier: 18.0 ± 0.9 kcal/mol
reaction energy: -30.5 ± 0.9 kcal/mol

reactant: C1=NC2=C(CS2)O1.CC/C(F)=C\S
product: C/C=C(\F)[C@H](S)[C@]12CS[C@H]1N=CO2
barrier: 29.3 ± 0.9 kcal/mol
reaction energy: -39.4 ± 0.9 kcal/mol

reactant: C1=NC2=C(CS2)O1.CC/C(F)=C\S
product: CC[C@](F)(CS)[C@@]12N=COC1=CS2
barrier: 42.3 ± 0.9 kcal/mol
reaction energy: -15.2 ± 0.9 kcal/mol


reactant: CC1(C)CCNCC1
product: C=CC(C)(C)CCN
barrier: 74.6 ± 0.6 kcal/mol
reaction energy: 16.6 ± 0.6 kcal/mol

reactant: CC1(C)CCNCC1
product: C=NCCC(C)(C)C
barrier: 110.2 ± 0.6 kcal/mol
reaction energy: 16.4 ± 0.6 kcal/mol

reactant: CC1(C)CCNCC1
product: CC1NCCC1(C)C
barrier: 124.3 ± 2.1 kcal/mol
reaction energy: 2.5 ± 0.6 kcal/mol


reactant: C/C=C(\N)CC(C)(C)N
product: C=C(N)CC.CC(C)=N
barrier: 47.8 ± 0.6 kcal/mol
reaction energy: 17.5 ± 0.6 kcal/mol

reactant: C/C=C(\N)CC(C)(C)N
product: CCC1(N)CC(C)(C)N1
barrier: 63.1 ± 0.6 kcal/mol
reaction energy: 6.5 ± 0.6 kcal/mol

reactant: C/C=C(\N)CC(C)(C)N
product: C/C=C(\N)C=C(C)C.N
barrier: 72.7 ± 0.6 kcal/mol
reaction energy: 15.2 ± 0.6 kcal/mol

reactant: C/C=C(\N)CC(C)(C)N
product: C/C=C(\[NH3+])[CH-]C(C)(C)N
barrier: 79.8 ± 0.6 kcal/mol
reaction energy: 58.4 ± 0.6 kcal/mol

reactant: C/C=C(\N)CC(C)(C)N
product: C[C@H]1C[C@](C)(N)C[C-]1[NH3+]
barrier: 95.0 ± 0.7 kcal/mol
reaction energy: 52.1 ± 0.6 kcal/mol

reactant: C/C=C(\N)CC(C)(C)N
product: C/C=C(/C)N.CC(C)=N
barrier: 96.3 ± 0.6 kcal/mol
reaction energy: 16.3 ± 0.6 kcal/mol


reactant: C=C(O)[Si](C)(CO)C(C)=S
product: C=C1O[C@](C)(S)[Si@]1(C)CO
barrier: 47.6 ± 0.7 kcal/mol
reaction energy: 11.8 ± 0.7 kcal/mol

reactant: C=C(O)[Si](C)(CO)C(C)=S
product: C=C(O)[Si](C)(CO)C(=C)S
barrier: 57.6 ± 0.7 kcal/mol
reaction energy: 0.7 ± 0.7 kcal/mol

reactant: C=C(O)[Si](C)(CO)C(C)=S
product: CC(=O)[Si](C)(CO)C(C)=S
barrier: 61.1 ± 0.7 kcal/mol
reaction energy: -6.5 ± 0.7 kcal/mol

reactant: C=C(O)[Si](C)(CO)C(C)=S
product: C.C=C1O[Si]1(CO)C(C)=S
barrier: 63.5 ± 0.7 kcal/mol
reaction energy: 23.9 ± 0.7 kcal/mol

reactant: C=C(O)[Si](C)(CO)C(C)=S
product: CC(=S)[Si@]1(C)COC[C@H]1O
barrier: 78.3 ± 0.7 kcal/mol
reaction energy: 2.1 ± 0.7 kcal/mol


reactant: N/C=C/N/N=C\O
product: NC/C=[NH+]/N=C\[O-]
barrier: 38.8 ± 0.6 kcal/mol
reaction energy: -4.2 ± 0.5 kcal/mol

reactant: N/C=C/N/N=C\O
product: NC1CNN=CO1
barrier: 40.3 ± 0.5 kcal/mol
reaction energy: -15.1 ± 0.5 kcal/mol

reactant: N/C=C/N/N=C\O
product: N=CCN/N=C\O
barrier: 44.6 ± 2.1 kcal/mol
reaction energy: -1.6 ± 0.5 kcal/mol


reactant: COC(=O)C1(C)C=C(S)NC1
product: COC(=O)C1(C)C=C([S-])[NH2+]C1
barrier: 35.2 ± 0.8 kcal/mol
reaction energy: 9.5 ± 0.8 kcal/mol

reactant: COC(=O)C1(C)C=C(S)NC1
product: CO[C@]1(O)[C@H]2C(S)=NC[C@]21C
barrier: 45.3 ± 0.8 kcal/mol
reaction energy: 25.5 ± 0.8 kcal/mol

reactant: COC(=O)C1(C)C=C(S)NC1
product: COC(=O)C1(C)CNC(=S)C1
barrier: 46.5 ± 0.8 kcal/mol
reaction energy: -20.1 ± 0.8 kcal/mol

reactant: COC(=O)C1(C)C=C(S)NC1
product: CO[C]O.Cc1c[nH]c(S)c1
barrier: 70.1 ± 0.8 kcal/mol
reaction energy: 47.0 ± 0.8 kcal/mol


reactant: CC(F)C(=O)Br.COC12[CH-][S+]1O2
product: CO[C@H]1OS[C@@H]1O/C(Br)=C(/C)F
barrier: 44.7 ± 0.8 kcal/mol
reaction energy: 2.2 ± 0.9 kcal/mol


reactant: O=C=C1N=CC1F
product: O=C=C=N/C=C/F
barrier: 34.6 ± 0.6 kcal/mol
reaction energy: 7.0 ± 0.5 kcal/mol

reactant: O=C=C1N=CC1F
product: C#N.O=C=C=CF
barrier: 46.2 ± 2.1 kcal/mol
reaction energy: -1.4 ± 0.5 kcal/mol

reactant: O=C=C1N=CC1F
product: O=C(F)C1=CC=N1
barrier: 65.4 ± 0.5 kcal/mol
reaction energy: 5.9 ± 0.5 kcal/mol

reactant: O=C=C1N=CC1F
product: [C-]#[N+]/C(C=O)=C/F
barrier: 65.8 ± 0.6 kcal/mol
reaction energy: -13.8 ± 0.5 kcal/mol

reactant: O=C=C1N=CC1F
product: O=CC1=C(F)C=N1
barrier: 74.6 ± 0.6 kcal/mol
reaction energy: 23.5 ± 0.5 kcal/mol